Calculated reactions, lowest barriers found (electronic energies, gas phase; reactants and products apart; closed-shell steps only; machine-learned potential)

Reactions of CCC1(N)NO1.[C-]#[N+]CNC=O
→ CCC(N)=O.N=C=NCNC=O: barrier 173 ± 9 kJ/mol   energy change -312 ± 4 kJ/mol

Reactions of N#Cc1ccc(-c2ccc(C3CO3)o2)cc1
→ CC(=O)c1ccc(-c2ccc(C#N)cc2)o1: barrier 263 ± 10 kJ/mol   energy change -131 ± 5 kJ/mol

Reactions of COC(=O)CC(=O)OCC(N)=O
→ COC(=O)CC(=O)OCC(=N)O: barrier 217 ± 4 kJ/mol   energy change 57 ± 4 kJ/mol  ([1,3] hydrogen shift)
→ COC(=O)CC1(O)NC(=O)CO1: barrier 264 ± 4 kJ/mol   energy change 28 ± 4 kJ/mol
→ COC(=O)CC(=O)NC(=O)CO: barrier 282 ± 4 kJ/mol   energy change 41 ± 4 kJ/mol
→ COC(=O)CC(=O)O/C=C(\N)O: barrier 286 ± 4 kJ/mol   energy change 118 ± 4 kJ/mol  ([1,3] hydrogen shift)
→ CO/C(O)=C/C(=O)OCC(N)=O: barrier 288 ± 4 kJ/mol   energy change 53 ± 4 kJ/mol  ([1,3] hydrogen shift)
→ COC(=O)CC(=O)O/C=C(\[NH3+])[O-]: barrier 367 ± 4 kJ/mol   energy change 186 ± 4 kJ/mol  ([1,3] hydrogen shift)
→ C=O.COC(=O)CC(=O)C(N)=O: barrier 389 ± 4 kJ/mol   energy change 143 ± 4 kJ/mol  (loss of formaldehyde)
→ COC(=O)CC(=O)OC.N=C=O: barrier 399 ± 4 kJ/mol   energy change 83 ± 4 kJ/mol  (loss of isocyanic acid)
→ COC(=O)C[C]O.NC(=O)C=O: barrier 431 ± 4 kJ/mol   energy change 348 ± 4 kJ/mol

Reactions of C=CO.CC(=O)OCc1ccc(C)cc1
→ CC(=O)OCC1=CCC(C)(CC=O)C=C1: barrier 187 ± 3 kJ/mol   energy change 11 ± 3 kJ/mol  (addition)